Calculated reactions (gas phase, no zero-point energy; relative to separate molecules; closed-shell steps only)

# CC/C(C)=C\C(Cl)N=O

| product | barrier (kJ/mol) |
|---|---|
| C/C=C(/C)[C@H]1[C@H](Cl)N1O | 149 ± 3 |
| C=C(CC)[C@H]1[C@H](Cl)N1O | 208 ± 3 |
| C/C=C(C)\C=C/N=O.Cl | 212 ± 9 |
| C=C(/C=C/N=O)CC.Cl | 218 ± 9 |
| CCC1(C)CC(Cl)=NO1 | 253 ± 3 |

* * *

# C=C=C1[C@@H](Cl)OC[C@H]1O

| product | barrier (kJ/mol) |
|---|---|
| C#CC1=COCC1O.Cl | 169 ± 3 |
| CC#CC(Cl)OCC=O | 177 ± 3 |
| C#CC1=CCOC1Cl.O | 290 ± 3 |
| C=C=C(C=O)C(O)CCl | 293 ± 3 |
| C=C=C1C=COC1Cl.O | 303 ± 3 |
| C=C/C(=C\Cl)C(O)C=O | 331 ± 9 |
| C=C=CC(Cl)OCC=O | 346 ± 3 |

* * *

# NC(=O)P1[C@H](F)[C@]1([SiH3])Cl

| product | barrier (kJ/mol) |
|---|---|
| Cl.N=C1OP1/C([SiH3])=C\F | 206 ± 3 |
| N=C(O)P1[C@H](F)[C@]1([SiH3])Cl | 211 ± 3 |
| NC(=O)P(F)/C=C(/[SiH3])Cl | 232 ± 9 |
| F[C@H]1P[C@@]1([SiH3])Cl.N=C=O | 275 ± 3 |
| N/C(O)=P\C(F)C(=[SiH2])Cl | 277 ± 3 |

* * *

# CSC1=CCC(=O)CC1

| product | barrier (kJ/mol) |
|---|---|
| CSC1=C[C@H]2O[C@H]2CC1 | 309 ± 9 |
| CSC1=CC[C@]2(O)C[C@H]12 | 327 ± 3 |
| C=C/C(=C\CC=O)SC | 340 ± 3 |
| C/C=C(\CC=C=O)SC | 380 ± 3 |

* * *

# C[C@H]1COC(=O)[C@@]1(N)S

| product | barrier (kJ/mol) |
|---|---|
| C[C@H]1COC(=O)[C@@]1([NH3+])[S-] | 131 ± 3 |
| CC1COC(=O)C1=N.S | 201 ± 3 |
| C[C@@H](CO)[C@]1(N)SC1=O | 201 ± 3 |
| CC(CO)C(=N)S.[C-]#[O+] | 319 ± 3 |
| C[C@@H](C=O)[C@](N)(S)C=O | 369 ± 3 |

* * *

# CC(C)NCO.N#CN1CO1

| product | barrier (kJ/mol) |
|---|---|
| CC(C)N(CO)C(=N)N1CO1 | 156 ± 3 |